Dissociation: 6 computed examples (gas phase, electronic energies; products in contact; from a machine-learned potential)

(reaction energy, barrier; kcal/mol)
NC(Br)(/N=C/S)NOCO | [Br-].[NH2+]=C(/N=C/S)NOCO | -12 ± 1 | 1 ± 1
CN(S)NC(C)(N)Cl | CC(=[NH2+])NN(C)S.[Cl-] | -10 ± 1 | 3 ± 1
CONC(C)(Br)CN | CO/[NH+]=C(\C)CN.[Br-] | 1 ± 1 | 18 ± 1
C[C@@H](CP)[C@H](N)Br | CC(C=[NH2+])CP.[Br-] | 12 ± 1 | 22 ± 1
NC(Cl)C#CC1(O)CC1 | [Cl-].[NH2+]=CC#CC1(O)CC1 | 7 ± 1 | 23 ± 1
SSSC1=C=NC=CC=N1 | S=c1c#[n+]cccn1.[S-]S | 32 ± 2 | 35 ± 2